Calculated relative energies of isomers, kcal/mol (gas phase, no zero-point energy; best shapes found)

CCCCC(O)(F)Br < CCCC(F)(Br)OC < CCC(F)(Br)COC
0.0, 9.3 ± 0.6, 18.4 ± 0.6

FC1=C[C@@H]2C[SiH2][C@H]1CN2 < C[Si@@H]1[C@@H]2C=C(F)[C@H]1CN2 < C[SiH2]C1CNC=C=C1F
0.0, 5.8 ± 0.6, 40.7 ± 0.6

C=C(CCC)C(C)=O < CCC1OC(C)=C1C < C=C=C(C)OCCC
0.0, 21.9 ± 0.3, 35.4 ± 0.3

C=C/C(ON)=C(\C)C(C)[SiH3] < C=C/C(ON)=C(/C)C(C)[SiH3] < C[C@@H]([SiH3])[C@@]1(C)CC=C1ON
0.0, 1.4 ± 0.7, 4.3 ± 0.7

CC1CPNCN1C < C=NC(C)CPNC < C=CCPNCNC < C=NPCC(C)NC < CC(C=P)N(C)CN < [CH2-][NH+](C)C(C)CP=N
0.0, 14.4 ± 0.6, 20.0 ± 0.6, 20.2 ± 0.6, 28.9 ± 0.6, 76.1 ± 0.6

OCC(=N/O)/N=N/SS < O=N/C(CO)=N\NSS < O=NC(CO)N1NS1=S
0.0, 12.4 ± 2.1, 38.9 ± 2.1

COCC(C#N)C=[N+](C)C < C/N=C/C(C#[N+]C)COC < [CH2-]/[N+](C)=C\C(C#[NH+])COC
0.0, 14.9 ± 0.7, 55.6 ± 0.7

C=C1C[C@@H](C=O)[C@@H](C)C1=O < C=C=C(OC=O)C(C)C=C < C#C[C@@]1([C@@H](C)C=C)O[C@@H]1O
0.0, 38.4 ± 0.4, 62.4 ± 0.4

C=C=C(C)C(=O)C(C)N < C=C=C=C(OC)C(C)N < CC#C[C@@]1(OC)C[C@@H]1N
0.0, 31.9 ± 0.6, 36.8 ± 0.6

CC(N)/C=C/C=N < CC(N)/C=C\C=N < C[C@@H](N)[C@H]1CC=N1 < C[C@H]1N[C@@H]2C[C@H]1N2 < C[C@@H](N)[C@H]1C=CN1
0.0, 1.2 ± 0.5, 10.1 ± 0.5, 12.0 ± 0.5, 18.3 ± 0.5